Substituent effects on [R]C=CN(C)C with hydrogen bromide (addition), computed (gas phase, no zero-point energy; relative to separate molecules; lowest routes found)

R = isopropenyl: Br.C=C(C)/C=C/N(C)C → C=C(C)CC(Br)N(C)C

R,barrier / kcal/mol,reaction energy / kcal/mol
H,-0.8 ± 0.4,-24.6 ± 0.5
cyclobutyl,-0.5 ± 0.7,-23.8 ± 0.7
methyl,-0.5 ± 0.5,-24.2 ± 0.5
methylsulfinyl,-0.3 ± 0.6,-20.9 ± 0.7
carbamoyl,-0.1 ± 0.6,-18.3 ± 0.7
cyanomethyl,0.7 ± 0.7,-23.7 ± 0.7
2-oxopropyl,0.9 ± 0.7,-24.9 ± 0.7
4-aminophenyl,1.0 ± 0.9,-20.7 ± 0.9
4-chlorophenyl,1.6 ± 0.9,-19.8 ± 0.9
phenyl,1.8 ± 0.8,-20.1 ± 0.9
bromo,1.9 ± 0.5,-25.6 ± 0.5
methoxy,2.1 ± 0.6,-23.6 ± 0.6
4-pyridyl,3.2 ± 0.9,-18.7 ± 0.9
trifluoromethoxy,3.3 ± 0.8,-23.9 ± 0.8
acetoxy,3.3 ± 0.7,-24.4 ± 0.7
ethynyl,3.3 ± 0.6,-18.6 ± 0.6
isopropenyl,3.4 ± 0.6,-17.9 ± 0.7
cyano,5.9 ± 0.6,-16.7 ± 0.6